Loss of hydrogen chloride, calculated (gas phase, no zero-point energy; products apart; closed-shell steps only; from a machine-learned potential, ±0.6 kcal/mol)

barrier, reaction energy in kcal/mol
CC(C)NC(C)(Cl)C#N → C/C(C#N)=N/C(C)C.Cl: 22.7, 9.3
CC(N)(Cl)C(Cl)Cl → C=C(N)C(Cl)Cl.Cl: 30.1, 19.2
CN1NCCC(Cl)C1=S → CN1NCC=CC1=S.Cl: 63.2, 14.0
N[C@@H]1OCB(O)[C@]1(O)Cl → Cl.NC1OCB(O)C1=O: 40.2, 15.5
C=CC(C)(C)C(C)(Cl)Br → C=CC(C)(C)C(=C)Br.Cl: 51.9, 17.4
C=C(CS)C(S)Cl → C=C(C=S)CS.Cl: 37.6, 10.7
CC(S)(Cl)/C(=N/C=O)PO → CC(=S)/C(=N/C=O)PO.Cl: 48.2, 8.9
C/C(=C/C(C)N)CCl → C=C(C)/C=C(/C)N.Cl: 47.9, 7.8
CO/C(C)=C(/CCl)OC(O)F → C=C(OC)C(=C)OC(O)F.Cl: 34.2, 10.8
CCCC(C)(Cl)CS → CCC/C(C)=C/S.Cl: 51.1, 18.8
CCCC(C)(Cl)CS → CC/C=C(/C)CS.Cl: 56.9, 20.1
CC[C@@H](C)[C@@H](Cl)CO → CCC(C)CC=O.Cl: 59.5, 8.3
C[C@@]1(Cl)BC[C@@H](Cl)N(N)C1 → CC1(Cl)BC[C]N(N)C1.Cl: 69.2, 52.2
CC[C@@H](C)[C@@H](Cl)CO → CCC(C)/C=C/O.Cl: 57.1, 16.2